Computed reactions, easiest found (gas phase, electronic energies; products apart; from a machine-learned potential)

**C=C=C/C(=C/C)N(C)N**
- C=C1C=C(N(C)N)C1C: reaction energy -14.4 ± 0.6 kcal/mol, Ea = 28.4 ± 0.6 kcal/mol  (ring closure (ring of 4))
- C=C=C/C(CC)=[N+](\C)[NH-]: reaction energy 3.9 ± 0.6 kcal/mol, Ea = 37.1 ± 0.6 kcal/mol  ([1,4] hydrogen shift)
- C=C=C/C(=C/C)N=C.N: reaction energy -12.5 ± 0.6 kcal/mol, Ea = 52.1 ± 2.1 kcal/mol  (loss of ammonia)

**C[C@@]12O[C@]1(C#CBr)C2=S**
- CC1=[O+]C(C#CBr)=C1[S-]: reaction energy -0.8 ± 2.1 kcal/mol, Ea = 3.6 ± 2.1 kcal/mol  (ring opening)
- CC(=C=S)C(=O)C#CBr: reaction energy -54.5 ± 0.7 kcal/mol, Ea = 23.0 ± 0.7 kcal/mol